Calculated reactions, lowest barriers found (electronic energies, gas phase; reactants and products apart; closed-shell steps only; from a machine-learned potential)

CCCC(C)(S)CCl

| product | reaction energy (kcal/mol) | barrier (kcal/mol) |
|---|---|---|
| CC/C=C(\C)CCl.S | 20.3 ± 0.6 | 67.3 ± 0.6 |
| CCC/C(C)=C/Cl.S | 20.2 ± 0.6 | 68.4 ± 0.6 |
| C=C(CCl)CCC.S | 21.9 ± 0.6 | 70.2 ± 0.6 |
| CC(=S)CCl.CCC | 21.5 ± 0.6 | 75.8 ± 0.6 |
| C[C@H]1C[C@@](C)(S)C1.Cl | 20.2 ± 0.6 | 78.8 ± 0.6 |
| CCCC(C)=S.CCl | 20.6 ± 0.6 | 81.9 ± 0.6 |
| C.CCCC(=S)CCl | 18.9 ± 0.6 | 89.4 ± 2.1 |

---

C[C@@H]1N[C@@H](Cl)C(=O)S1

| product | reaction energy (kcal/mol) | barrier (kcal/mol) |
|---|---|---|
| CC1N=CC(=O)S1.Cl | 8.7 ± 0.6 | 29.2 ± 0.6 |
| C/C=N/C(Cl)C(=O)S | 17.0 ± 0.6 | 38.6 ± 0.6 |
| CC(=S)NC(Cl)C=O | 10.3 ± 0.6 | 70.5 ± 0.6 |
| CC1NC(Cl)=C(O)S1 | 21.4 ± 0.6 | 77.1 ± 0.6 |

---

C[C@H]1[C@H](C)C(O)=NO[C@@H]1S

| product | reaction energy (kcal/mol) | barrier (kcal/mol) |
|---|---|---|
| C[C@H](C=S)[C@H](C)/C(O)=N\O | 9.8 ± 0.7 | 38.3 ± 0.7 |
| C[C@@H]([C@H](C)C=S)[C@@H](O)N=O | 30.5 ± 0.7 | 55.7 ± 0.8 |
| C[C@H](C(=N)O)[C@H](C)C(=O)S | -42.0 ± 0.7 | 64.5 ± 2.1 |

---

ClC1=C(Cl)N2CC2C=N1

| product | reaction energy (kcal/mol) | barrier (kcal/mol) |
|---|---|---|
| ClC1=NC=CCN=C1Cl | -18.9 ± 0.6 | 5.2 ± 0.6 |
| ClC1=N[C@H]2C[C@H]2N=C1Cl | -14.9 ± 0.6 | 33.5 ± 2.1 |

---

CC[SiH](CF)CC(Cl)=C=O

| product | reaction energy (kcal/mol) | barrier (kcal/mol) |
|---|---|---|
| CC[Si@@]1(CF)C[C@H](Cl)C1=O | -10.1 ± 0.7 | 43.2 ± 0.7 |
| CCC[SiH](F)CC(Cl)=C=O | -51.7 ± 0.7 | 57.6 ± 0.7 |

---

C=COC(=S)Cl.ClCBC1=CC1

| product | reaction energy (kcal/mol) | barrier (kcal/mol) |
|---|---|---|
| S=C(Cl)OCCB(CCl)C1=CC1 | -35.9 ± 0.8 | 3.6 ± 0.8 |

---

C=C(C=O)/C(N)=C(/C)F

| product | reaction energy (kcal/mol) | barrier (kcal/mol) |
|---|---|---|
| C=C1C(=N)[C@@](C)(F)[C@@H]1O | 11.1 ± 0.6 | 58.7 ± 0.6 |
| C=C1/C(=C(/C)F)NC1O | 16.1 ± 0.6 | 59.6 ± 0.6 |
| C=C=C(N)C(=C)C=O.F | 27.2 ± 0.6 | 73.0 ± 0.6 |
| C=CC=O.CC(F)=C=N | 39.7 ± 0.6 | 116.8 ± 0.6 |

---

C[B-]1(C2CN2)[NH2+]S1

| product | reaction energy (kcal/mol) | barrier (kcal/mol) |
|---|---|---|
| CB(N)SC1CN1 | -33.0 ± 0.5 | 52.0 ± 2.1 |
| C/[NH+]=C/[B-]1(C)NS1 | -1.8 ± 0.5 | 52.6 ± 0.5 |
| CSB(N)C1CN1 | -31.8 ± 0.5 | 57.3 ± 2.1 |
| C[BH-]([NH+]=S)C1CN1 | 47.5 ± 0.5 | 58.6 ± 0.5 |
| C[B-]1(CC=N)[NH2+]S1 | -14.2 ± 0.5 | 62.6 ± 2.1 |

---

C=C1C=[C-][NH+]=C1Cl

| product | reaction energy (kcal/mol) | barrier (kcal/mol) |
|---|---|---|
| C#CNC(Cl)=C=C | 9.3 ± 0.5 | 34.2 ± 0.5 |
| C=C1C=CN=C1Cl | -54.0 ± 0.5 | 40.2 ± 0.5 |
| C=C1C=C=NC1Cl | 12.6 ± 2.1 | 55.5 ± 2.1 |

---

C=C1CNN(C)C(=O)C1

| product | reaction energy (kcal/mol) | barrier (kcal/mol) |
|---|---|---|
| C=C1C=C(O)N(C)NC1 | 16.3 ± 0.6 | 66.2 ± 0.6 |
| C=C(C=N)C/C(O)=N/C | -1.3 ± 0.6 | 73.1 ± 0.7 |
| C=C1CN2N(C)C2(O)C1 | 26.3 ± 0.6 | 73.3 ± 0.6 |
| CN1C(=O)CC2(C)CN12 | 3.9 ± 0.6 | 74.6 ± 0.7 |
| C=C(C=N)CC(=O)NC | -19.8 ± 0.6 | 76.7 ± 0.6 |
| C=NC(=O)CC(=C)CN | -0.3 ± 0.6 | 77.4 ± 0.6 |
| C=C(CC=O)C/N=N/C | 26.4 ± 0.6 | 90.2 ± 0.6 |

---

C[C@@H](S)[C@@H]1CCC(O)(O)C1=N

| product | reaction energy (kcal/mol) | barrier (kcal/mol) |
|---|---|---|
| C[C@@H](S)[C@@H]1CCC(=O)C1=N.O | 7.4 ± 0.8 | 47.2 ± 0.8 |
| CC(S)C1=C(N)C(O)(O)CC1 | -1.7 ± 0.8 | 78.9 ± 0.8 |
| C[C@@H](S)[C@@H](C#N)CCC(O)O | 1.5 ± 0.8 | 100.0 ± 0.8 |

---

O[C@@H]1OC=C(F)[C@@H]1Br

| product | reaction energy (kcal/mol) | barrier (kcal/mol) |
|---|---|---|
| O[C@H]1C=C(F)[C@@H](Br)O1 | -3.6 ± 0.6 | 41.8 ± 2.1 |
| O=C[C@@H](F)[C@H](Br)C=O | -1.1 ± 0.6 | 47.9 ± 0.6 |
| O=CC(Br)/C(F)=C\O | 4.2 ± 0.6 | 48.8 ± 0.6 |
| Br.O=C1CC(F)=CO1 | -3.5 ± 0.6 | 49.0 ± 0.6 |
| O=C/C(F)=C(/Br)CO | 6.2 ± 0.6 | 69.4 ± 0.6 |
| O=CO/C=C(/F)CBr | -4.4 ± 0.6 | 83.8 ± 0.6 |